Easiest reactions found, calculated (gas phase, no zero-point energy; reactants and products apart; closed-shell steps only)

reaction, barrier, reaction energy (kJ/mol)
C[BH-]1CC(C(C)(O)S)[NH2+]1 -> C[BH-]1CC(C(C)=S)[NH2+]1.O | 165 ± 3 | 40 ± 3
C[BH-]1CC(C(C)(O)S)[NH2+]1 -> C[BH-]1CC(C(C)=O)[NH2+]1.S | 206 ± 3 | 31 ± 3
C[BH-]1CC(C(C)(O)S)[NH2+]1 -> C[BH-]1C/C(=C(/C)O)[NH2+]1.S | 249 ± 3 | 95 ± 3
C[BH-]1CC(C(C)(O)S)[NH2+]1 -> C=C(S)C1C[BH-](C)[NH2+]1.O | 294 ± 3 | 72 ± 3
C[BH-]1CC(C(C)(O)S)[NH2+]1 -> CC(O)=S.C[BH-]1CC[NH2+]1 | 309 ± 3 | 53 ± 3
C[BH-]1CC(C(C)(O)S)[NH2+]1 -> C[B-]1(C)[NH2+][C@@H]1[C@](C)(O)S | 363 ± 3 | -6 ± 3
C[BH-]1CC(C(C)(O)S)[NH2+]1 -> C.C[BH-]1CC(C(=O)S)[NH2+]1 | 366 ± 3 | 18 ± 3
C[BH-]1CC(C(C)(O)S)[NH2+]1 -> CC(=O)S.C[BH-]1CC[NH2+]1 | 375 ± 3 | 45 ± 3
CCC1(OC)C=CCO1 -> C=O.CCC1=CCCO1 | 203 ± 2 | 60 ± 2
CCC1(OC)C=CCO1 -> CCc1ccco1.CO | 236 ± 2 | 12 ± 2
CCC1(OC)C=CCO1 -> C/C=C1/C=CCO1.CO | 263 ± 2 | 70 ± 2
CCC1(OC)C=CCO1 -> C=C.COC1=CCCO1 | 285 ± 2 | 120 ± 2
CCC1(OC)C=CCO1 -> CCC1=C=CCO1.CO | 299 ± 2 | 287 ± 2
CCC1(OC)C=CCO1 -> CCC(=O)/C=C\COC | 313 ± 2 | 12 ± 2
FCN(S)C1=C(Br)CC1 -> C=C(Br)C(=C)N(S)CF | 149 ± 3 | -16 ± 3
CB1CC(C)O1.CC1C=NC1 -> CB1O[C@@H](C)C[C@H]2[C@H](C)CN12 | 98 ± 3 | -275 ± 3
CNP[C@@H]1C=C1[C@H](N)CCl -> C=C(N)C1=CC1PNC.Cl | 263 ± 3 | 39 ± 3
CNP[C@@H]1C=C1[C@H](N)CCl -> CNP.NC(CCl)=C1C=C1 | 298 ± 3 | 127 ± 3
CN1CCCPC1=O -> CNCCCP=C=O | 243 ± 2 | 101 ± 2
CN1CCCPC1=O -> C/N=C/CCPC=O | 340 ± 2 | 130 ± 2
CN1CCCPC1=O -> C=CCP/C(O)=N/C | 342 ± 2 | 122 ± 2